Calculated reaction path (gas phase, electronic energies; ±2 kJ/mol)

COCC(N=O)SC → C=S.COC/C=N/O

17
reactant, positions in Å
C -0.47 0.27 -0.93
C 0.20 0.02 0.41
N 1.62 -0.37 0.16
O 2.01 -1.23 0.91
O -0.55 -0.97 -1.58
C -1.07 -0.84 -2.88
S 0.29 1.55 1.34
C 0.81 0.89 2.93
H 0.14 0.97 -1.50
H -1.46 0.70 -0.78
H -0.31 -0.77 0.98
H -1.11 -1.83 -3.32
H -0.44 -0.19 -3.49
H -2.08 -0.42 -2.86
H 0.05 0.24 3.34
H 1.75 0.35 2.84
H 0.95 1.75 3.58

17
transition state, 150 kJ/mol above the reactant
C -0.44 0.23 -0.94
C 0.24 -0.08 0.37
N 1.61 -0.18 0.27
O 2.11 -0.74 1.38
O -0.67 -0.99 -1.59
C -1.26 -0.80 -2.85
S 0.31 1.56 1.40
C 0.78 0.96 2.89
H 0.21 0.88 -1.53
H -1.39 0.76 -0.75
H -0.27 -0.82 0.98
H -1.41 -1.78 -3.29
H -0.60 -0.21 -3.50
H -2.22 -0.29 -2.77
H 0.14 0.28 3.42
H 1.69 -0.22 2.20
H 1.49 1.56 3.45

17
product, 57 kJ/mol relative to the reactant
C -0.03 -0.11 -0.97
C 0.22 -0.77 0.35
N 1.38 -0.75 0.85
O 1.51 -1.35 2.10
O -0.72 -1.03 -1.78
C -1.01 -0.47 -3.04
S -0.97 1.78 2.38
C 0.60 1.90 2.72
H 0.93 0.18 -1.41
H -0.63 0.79 -0.82
H -0.63 -1.23 0.85
H -1.59 -1.20 -3.60
H -0.09 -0.24 -3.59
H -1.60 0.45 -2.94
H 0.98 2.62 3.44
H 0.63 -1.67 2.36
H 1.34 1.25 2.24

Bond lengths, start to saddle to product (Å; atoms in order): C2–S7 1.80, 1.94, 3.47; C8–H16 1.09, 1.64, 3.59; O4–H16 2.51, 1.05, 0.97